Computed reactant, transition state and product (gas phase, electronic energies; ±0.6 kcal/mol)

C=C(C)N(C)COC → CN1COCC1(C)C

Reactant (Å):
C 0.479 -1.031 1.879
C 0.615 -0.750 0.570
C 1.977 -0.495 -0.012
N -0.458 -0.750 -0.321
C -1.769 -1.041 0.216
C -0.472 0.090 -1.483
O -1.080 1.354 -1.287
C -0.330 2.199 -0.438
H 1.359 -1.099 2.498
H -0.476 -1.206 2.346
H 2.733 -0.724 0.733
H 2.154 -1.119 -0.889
H 2.106 0.544 -0.311
H -2.114 -0.278 0.922
H -1.752 -2.003 0.726
H -2.479 -1.087 -0.606
H -1.079 -0.384 -2.250
H 0.547 0.214 -1.851
H 0.642 2.437 -0.882
H -0.171 1.746 0.541
H -0.897 3.116 -0.320

Transition state (Å), 83.9 kcal/mol above it:
C 0.435 -0.458 1.767
C 0.610 -0.798 0.382
C 1.972 -0.603 -0.175
N -0.439 -0.731 -0.401
C -1.783 -0.825 0.161
C -0.402 0.051 -1.670
O -0.963 1.268 -1.415
C -0.346 1.875 -0.167
H 1.319 -0.561 2.382
H -0.474 -0.764 2.265
H 2.715 -0.954 0.535
H 2.120 -1.089 -1.133
H 2.081 0.484 -0.297
H -2.022 0.082 0.712
H -1.844 -1.695 0.810
H -2.483 -0.935 -0.662
H -0.999 -0.469 -2.421
H 0.638 0.100 -1.994
H 0.351 2.636 -0.541
H 0.237 0.688 1.373
H -1.186 2.425 0.269

Product (Å), at -13.2 kcal/mol:
C 0.337 0.157 1.763
C 0.417 0.197 0.248
C 1.882 0.158 -0.178
N -0.298 -0.923 -0.409
C -1.583 -1.247 0.211
C -0.490 -0.415 -1.745
O -0.703 1.004 -1.656
C -0.285 1.419 -0.362
H 0.768 -0.770 2.141
H -0.682 0.248 2.131
H 2.334 -0.780 0.137
H 1.992 0.251 -1.257
H 2.425 0.985 0.281
H -2.252 -0.384 0.320
H -1.422 -1.691 1.190
H -2.081 -1.989 -0.409
H -1.358 -0.871 -2.218
H 0.394 -0.597 -2.356
H 0.385 2.276 -0.454
H 0.914 0.987 2.174
H -1.157 1.716 0.226

Bond lengths, start to saddle to product (Å; atoms in order): C8-H20 1.09, 2.03, 2.84; C1-H20 3.15, 1.23, 1.09; C2-C8 3.26, 2.89, 1.54


COC(C)([O-])CCC#N → COC(C)(O)C[CH-]C#N ([1,4] hydrogen shift)

Reactant (Å):
C 0.073 -0.644 -1.892
C -0.426 -0.016 -0.580
O -0.884 1.196 -0.694
O -1.464 -1.044 -0.156
C -2.414 -0.498 0.713
C 0.669 -0.142 0.524
C 1.662 1.005 0.360
C 2.629 1.099 1.451
N 3.396 1.165 2.317
H -0.716 -0.527 -2.633
H 0.961 -0.114 -2.245
H 0.308 -1.705 -1.775
H -3.238 -1.211 0.787
H -2.016 -0.335 1.726
H -2.777 0.461 0.340
H 1.173 -1.111 0.489
H 0.179 -0.047 1.494
H 1.072 1.921 0.293
H 2.217 0.906 -0.573

Transition state (Å), 12.6 kcal/mol above it:
C -0.106 -0.804 -2.011
C -0.330 -0.159 -0.652
O -0.534 1.177 -0.742
O -1.484 -0.871 -0.129
C -2.099 -0.216 0.951
C 0.903 -0.393 0.302
C 1.643 0.933 0.385
C 2.054 1.349 1.681
N 2.359 1.723 2.744
H -0.944 -0.561 -2.664
H 0.809 -0.402 -2.446
H -0.016 -1.888 -1.923
H -2.938 -0.842 1.258
H -1.424 -0.095 1.805
H -2.457 0.773 0.664
H 1.503 -1.231 -0.063
H 0.529 -0.673 1.287
H 0.479 1.505 -0.166
H 2.456 1.037 -0.333

Product (Å), at 10.0 kcal/mol:
C -0.099 -0.785 -2.012
C -0.328 -0.164 -0.649
O -0.580 1.194 -0.776
O -1.487 -0.842 -0.145
C -2.080 -0.215 0.969
C 0.895 -0.368 0.299
C 1.745 0.879 0.411
C 2.111 1.287 1.702
N 2.376 1.653 2.787
H -0.935 -0.544 -2.666
H 0.818 -0.378 -2.438
H -0.005 -1.868 -1.927
H -2.902 -0.857 1.283
H -1.382 -0.103 1.803
H -2.460 0.773 0.711
H 1.439 -1.254 -0.054
H 0.513 -0.625 1.287
H 0.226 1.587 -0.312
H 2.540 0.988 -0.322

Bond lengths, start to saddle to product (Å; atoms in order): C7-H18 1.09, 1.41, 1.83; O3-H18 2.31, 1.21, 1.01